Lowest calculated barriers found (electronic energies, gas phase; reactants and products apart; closed-shell steps only)

reaction, barrier, reaction energy (kJ/mol)
C=C=C(CC)/N=C(/Br)C#N>>C=C1C(CC)=NC1(Br)C#N  119 ± 3  -47 ± 3
C=C=C(CC)/N=C(/Br)C#N>>C=C1N=C=C(Br)N=C1CC  138 ± 3  +79 ± 9
C=C=C(CC)/N=C(/Br)C#N>>C=C1C(=N)C(Br)=N/C1=C\C  319 ± 3  -125 ± 3
C=C=C(CC)/N=C(/Br)C#N>>CCC1=C2CN=C=C(Br)N12  333 ± 3  +322 ± 3
CCCC1C(=O)N1C=N>>CCCC1N=CNC1=O  82 ± 3  -196 ± 3
CCCC1C(=O)N1C=N>>CCCC(=C=O)/N=C\N  121 ± 3  -46 ± 3
CC(C)C(C)(C)N=C=S>>CC(C)=C(C)C.N#CS  181 ± 3  +132 ± 3
CC(C)C(C)(C)N=C=S>>C=C(C)C(C)C.N#CS  183 ± 3  +135 ± 3
CC(C)C(C)(C)N=C=S>>C=C(C)C(C)C.N=C=S  223 ± 3  +100 ± 3
CC(C)C(C)(C)N=C=S>>C=CC.CC(C)=NC=S  290 ± 3  +171 ± 3
CC(C)C(C)(C)N=C=S>>CC1CC(S)=NC1(C)C  312 ± 3  -2 ± 3
CC(C)C(C)(C)N=C=S>>CC1(C)N=C(S)C1(C)C  361 ± 3  +86 ± 3
C=C1CCCOC1C#N>>C/C(=C\C#N)CCC=O  245 ± 3  -27 ± 3
C=C1CCCOC1C#N>>C/C(=C/C#N)CCC=O  245 ± 3  -22 ± 3
C=C1CCCOC1C#N>>C=C(C=C=N)CCC=O  283 ± 3  +88 ± 3
C=C1CCCOC1C#N>>N#C[C@@]12C[C@@H]1CCCO2  304 ± 3  +32 ± 3
C=C1CCCOC1C#N>>C=C1CCCOC12C=N2  317 ± 3  +146 ± 3
C=C1CCCOC1C#N>>C=C1CC[C@@H]2N[C][C@H]1O2  336 ± 3  +141 ± 3
C=C1CCCOC1C#N>>C=CCC(=C)C(O)C#N  340 ± 3  +52 ± 3
C=C1CCCOC1C#N>>C#CCCCOC=C=N  376 ± 3  +262 ± 3
C=C1CCCOC1C#N>>C=C=CCCOC=C=N  384 ± 3  +262 ± 3
CO[C@H]1C[C@@H](C)C1>>C=CC.C=COC  290 ± 8  +82 ± 1
CO[C@H]1C[C@@H](C)C1>>C=CCC(C)OC  303 ± 8  -7 ± 1
CO[C@H]1C[C@@H](C)C1>>CO/C=C/C(C)C  323 ± 8  -19 ± 1
CC(O)C(=S)Br.CCC(Cl)Cl>>Br.CCC(Cl)(Cl)C(=S)C(C)O  245 ± 3  -1 ± 3